Lowest calculated barriers found (gas phase, electronic energies; reactants and products apart)

From COC1=C(N)C(C)CN1OC
* C=O.COC1=NC[C@H](C)[C@H]1N, barrier 0.55 ± 0.03 eV, ΔE -1.48 ± 0.03 eV
* C=O.COC1=NC[C@H](C)[C@@H]1N, barrier 0.55 ± 0.03 eV, ΔE -1.44 ± 0.03 eV
* CO.COC1=NCC(C)=C1N, barrier 1.01 ± 0.09 eV, ΔE -1.67 ± 0.03 eV
* CON1C[C@H](C)[C@H]2N[C@]21OC, barrier 3.01 ± 0.03 eV, ΔE 0.52 ± 0.03 eV
* COC1=[N+](OC)[CH-][C@H](C)[C@@H]1N, barrier 3.07 ± 0.03 eV, ΔE 1.75 ± 0.03 eV
* COC1=C(N)[C-](C)C[NH+]1OC, barrier 3.10 ± 0.04 eV, ΔE 2.09 ± 0.03 eV

From CC(C)(N)SF.CC=C=NCF
* CC#CNCF.CC(C)=N.FS, barrier 1.88 ± 0.04 eV, ΔE 1.42 ± 0.04 eV
* CC(SC(C)(C)N)/C(F)=N/CF, barrier 1.98 ± 0.04 eV, ΔE -1.98 ± 0.04 eV

From COC(=O)C#N.[SiH4]
* COC(C#N)O[SiH3], barrier 1.85 ± 0.02 eV, ΔE -1.12 ± 0.02 eV
* CO[SiH3].N#CC=O, barrier 2.00 ± 0.02 eV, ΔE -0.50 ± 0.02 eV
* COC(=O)/C=N/[SiH3], barrier 2.14 ± 0.02 eV, ΔE -1.14 ± 0.02 eV
* COC(=C=N)O[SiH3], barrier 2.44 ± 0.02 eV, ΔE 0.20 ± 0.02 eV
* COC([O-])=C=[NH+][SiH3], barrier 2.52 ± 0.02 eV, ΔE 0.22 ± 0.02 eV
* CO.N#CC(=O)[SiH3], barrier 3.24 ± 0.02 eV, ΔE 0.56 ± 0.02 eV